Computed reactions, easiest found (electronic energies, gas phase; relative to separate molecules; ±0.8 kcal/mol)

**C=C(NC)ON.O=C[SiH]1CC1**

| product | reaction energy (kcal/mol) | barrier (kcal/mol) |
|---|---|---|
| C/N=C(/CC(O)[SiH]1CC1)ON | -25 | 10 |